Easiest reactions found, calculated (gas phase, no zero-point energy; products apart; closed-shell steps only; ±0.4 kcal/mol)

CC(C)CCC/C=C/O
  CC(C)CCCCC=O   activation energy 62.4 kcal/mol; reaction energy -8.5 kcal/mol  ([1,3] hydrogen shift)
  C=CC(C)C.C=CCO   activation energy 63.7 kcal/mol; reaction energy 28.4 kcal/mol
  CC1(C)CCCCC1O   activation energy 100.3 kcal/mol; reaction energy -21.1 kcal/mol